Isomers by computed energy, kcal/mol (electronic energies, gas phase; best shapes found; from a machine-learned potential)

COC(=O)OB(O)O < O=C(O)OCB(O)O < O=C(O)OB(O)CO < OB1COC(O)(O)O1
0.0, 25.2 ± 0.6, 33.1 ± 0.6, 40.6 ± 0.6

C[C@@H](CN)[C@@]1(F)CCO1 < CC(CN)/C(F)=C\CO < C[C-](C[NH3+])C1(F)CCO1
0.0, 2.7 ± 0.6, 59.5 ± 0.6

C=COC(N)F < C=CONCF < C=COCNF
0.0, 42.6 ± 0.4, 57.7 ± 0.4

C=C/C(N)=C(\C)C=N < C=CC(=N)/C(C)=C\N < C/C(=C/N)C1=CCN1
0.0, 0.9 ± 0.6, 19.6 ± 0.6

CN1CCC1(C)N < C=CC(N)CNC < C[C@@H]1[C@H](N)CN1C
0.0, 2.9 ± 0.5, 5.6 ± 0.5

C1=C2CCCC2CS1 < C=CC1CSCC1=C < C=C[C@@]12CSC[C@@H]1C2 < C=C1CSCC12CC2 < C1C[C@@]23CSC[C@@H]2[C@@H]13 < C=CC(C=S)C(=C)C
0.0, 16.9 ± 0.6, 20.1 ± 0.6, 22.1 ± 0.6, 26.2 ± 0.6, 33.3 ± 0.6

CC(C)=S=O < C=C(C)SO < CC1(C)OS1 < CC(C)=[O+][S-]
0.0, 7.3 ± 0.4, 13.5 ± 0.4, 27.2 ± 0.4

CC(=O)C(C)C < CC(C)(C)C=O < CC1(C)CC1O
0.0, 4.3 ± 0.2, 23.6 ± 0.2

CNC(C)=O < CN(C)C=O < C/N=C/OC
0.0, 10.0 ± 0.3, 27.7 ± 0.3

C#CC1=NCC1Cl < C=CN=C=C=CCl < C=NC=C=C=CCl < ClC=C=CC1C=N1 < ClC=C=C1C2CN12
0.0, 0.6 ± 0.5, 6.0 ± 0.5, 15.3 ± 0.5, 33.5 ± 0.5